Easiest reactions found, calculated (gas phase, electronic energies; reactants and products apart; closed-shell steps only)

reaction, barrier, reaction energy (kcal/mol)
C/N=C1/OC1=O.C[C@@H]1C[Si@@H]1S >> C[C@@H]1CC(C(=O)[O-])=[N+](C)[Si@@H]1S  27.0 ± 0.8  -90.2 ± 0.8
Cl/C=C1/CN1.[C-]#[N+]CC(C)=N >> CC(=N)/C=N\[C][C@@H](Cl)[C@H]1CN1  39.3 ± 0.8  -11.7 ± 0.8
CC(N)(N=O)NN >> CC(=N)NN.N=O  43.5 ± 0.5  15.9 ± 0.5
CC(N)(N=O)NN >> CC(N)(N[O-])[NH+]=N  48.0 ± 2.1  24.6 ± 2.1
CC(N)(N=O)NN >> CC([NH3+])(N=O)[N-]N  52.2 ± 0.5  39.3 ± 0.5
CC(N)(N=O)NN >> C/C(N=O)=N/N.N  61.9 ± 0.5  7.1 ± 2.1
C=C(O)NNC.NOC1=CNC1 >> CNNC(=O)C[C@@H]1NC[C@H]1ON  25.2 ± 0.8  -53.5 ± 0.8
CC(=O)/C(C)=C1/CC=CN1 >> C/C(O)=C(\C)C1=NC=CC1  7.4 ± 0.7  2.8 ± 0.7
CC(=O)/C(C)=C1/CC=CN1 >> CC(=O)[C@@]1(C)[C@@H]2CC=CN21  80.5 ± 0.7  26.7 ± 0.7
CCB(C)C(O)C#C[SiH3] >> CBCC.OC=C=C=[SiH2]  64.3 ± 0.6  55.6 ± 0.6
CCB(C)C(O)C#C[SiH3] >> CCB(C)C=C=C=[SiH2].O  76.6 ± 0.7  24.4 ± 0.6
CCB(C)C(O)C#C[SiH3] >> CCB(C)C1O/C1=C/[SiH3]  79.9 ± 0.7  5.4 ± 0.6